Calculated relative energies of isomers, kJ/mol (gas phase, electronic energies; best shapes found; from a machine-learned potential, ±3 kJ/mol)

| isomer | energy |
|---|---|
| O=C=C=CC=C=S | 0 |
| O=C=C1[C@@H]2C(=S)[C@H]12 | 125 |
| O=C=C1C2=C(S)C12 | 232 |

| isomer | energy |
|---|---|
| OCC(=C=C[SiH2]F)CCl | 0 |
| OCC1(F)C/C1=C\[SiH2]Cl | 97 |
| OCC(F)(CCl)C1=C[SiH2]1 | 225 |
| F[C@]1(CCl)CO[C@@]12C[SiH2]2 | 265 |
| F[C@]1(CCl)CO[C@]12C[SiH2]2 | 266 |
| F[C@]1(CCl)CO[C@@H]2[SiH2][C@H]21 | 335 |

| isomer | energy |
|---|---|
| CO/C(=C/C(N)=N/N)C(C)C | 0 |
| COC(=C=C(N)NN)C(C)C | 115 |
| COC(=C=C([NH3+])[N-]N)C(C)C | 262 |

| isomer | energy |
|---|---|
| CC1=CC(C)(F)CC1 | 0 |
| CC#CC(C)(F)CC | 129 |
| CCC1(C)C(C)=C1F | 240 |

| isomer | energy |
|---|---|
| C=C(C)N(CCl)C(=O)O | 0 |
| C=C(COC=O)NCCl | 66 |
| C/C(COC=O)=N\CCl | 76 |
| C=C(CO)N(C=O)CCl | 84 |
| C=C1COC(O)N1CCl | 89 |

| isomer | energy |
|---|---|
| C=C1CC=C(F)C1 | 0 |
| FC1=C[C@H]2C[C@H]2C1 | 28 |
| C=C1C[C@H]2[C@@H](F)[C@@H]12 | 132 |
| C[C@]12C=C(F)[C@H]1C2 | 165 |